Calculated reactions, lowest barriers found (electronic energies, gas phase; reactants and products apart; closed-shell steps only; ±0.6 kcal/mol)

{
  "reactant": "CC1C/C1=C/Br.ClCC1=NOC1",
  "reactions_kcal_mol": [
    {
      "product": "C[C@@H]1C=C1[C@H](Br)[C@@]1(CCl)CON1",
      "barrier": 44.2,
      "reaction_energy": -0.6,
      "type": "addition"
    }
  ]
}
{
  "reactant": "C=C(C)/N=C\\Br.ClN1[C@@H]2C[C@@]21Cl",
  "reactions_kcal_mol": [
    {
      "product": "C/C(C[C@@H]1[C@H]2N(Cl)[C@@]12Cl)=N/CBr",
      "barrier": 57.5,
      "reaction_energy": -21.0,
      "type": "addition"
    }
  ]
}
{
  "reactant": "FCCO/C=C/C(F)F",
  "reactions_kcal_mol": [
    {
      "product": "C=CF.O=CCC(F)F",
      "barrier": 53.9,
      "reaction_energy": 7.8
    },
    {
      "product": "C=CO/C=C/C(F)F.F",
      "barrier": 68.5,
      "reaction_energy": 11.3,
      "type": "loss of hydrogen fluoride"
    },
    {
      "product": "C=CF.O/C=C/C(F)F",
      "barrier": 75.3,
      "reaction_energy": 14.6
    },
    {
      "product": "F.FC=C=COCCF",
      "barrier": 82.7,
      "reaction_energy": 36.0,
      "type": "loss of hydrogen fluoride"
    },
    {
      "product": "FC(F)C[C@@H]1OC[C@H]1F",
      "barrier": 98.4,
      "reaction_energy": -0.4
    }
  ]
}